Isomers, calculated energies in kcal/mol (gas phase, no zero-point energy; best shapes found)

c1cc2c(s1)CNC2  0.0
C=C=C1CNCC1=S  38.6 ± 0.6
C=C=C1CN2CC12S  74.5 ± 0.6

CC[SiH2][C@H]1NC(=O)[C@H]1C  0.0
CC[SiH2]C(N)C(C)=C=O  16.9 ± 0.6
CC[Si@H]1[C@H](N)[C@]1(C)C=O  20.8 ± 0.7
CC[SiH2]C1NC(O)=C1C  27.9 ± 0.7
CC[SiH-][C@H](N)[C@H](C)C#[O+]  63.9 ± 2.1

CC/C(C#N)=C(\C)CCl  0.0
CCC1=C(C)C/C1=N\Cl  39.3 ± 0.6
C=C(C)C(=C=NCl)CC  48.2 ± 0.6

BN=C(C=O)CC  0.0
BCCC(=N)C=O  29.0 ± 0.5
[BH3-]C1CC(=N)C=[O+]1  70.9 ± 0.5